[1,5] shift of a group, calculated (gas phase, no zero-point energy; closed-shell steps only; from a machine-learned potential, ±3 kJ/mol)

(reaction energy; kJ/mol)
CC1=CC2CCC=C1S2 → Cc1ccsc1C1CC1: -161
C=C=C(CN)N=C=CC → C#C/N=C(/CN)C(=C)C: -23
CSP(Cl)C(C)=C=C=C=S → CS/P=C(/C)C#CC(=S)Cl: 54
F/C=C1/C=CC1Cl → FC(Cl)C1=CC=C1: 137
O=C1C2C(=S)C2=CC1(F)F → O=C1C(F)=CC2=C(SF)C12: 57
CC1=CC([SiH2]F)C=C1F → CC1=C(F)C([SiH2]F)C=C1: 9
CN(S)/C(N)=N\N=C=S → C/N=C(N)/N=N\C(=S)S: 31
N#C/C(Br)=C1\CN1 → N=C1CN=C=C1Br: 155
CO/C=C1/COC(F)=C1Cl → COC1C/C1=C(/Cl)C(=O)F: 7
CC1=CC([SiH2]F)C=C1F → CC1=C(F)C=CC1[SiH2]F: 4